Addition, calculated barrier and reaction energy (gas phase, electronic energies; relative to separate molecules; closed-shell steps only; machine-learned potential)

(barrier, reaction energy; eV)
C/N=C1/CC1Cl.O=C=C1NCN1>>C/[N+](C([O-])=C1NCN1)=C1/CC1Cl  -0.18 ± 0.04  -0.99 ± 0.09
C=P.NC(=O)COC(F)(F)F>>CPOC(=N)COC(F)(F)F  1.00 ± 0.03  -0.92 ± 0.03
NC(=O)CC=O.O>>NC(=O)CC(O)O  1.30 ± 0.02  -0.60 ± 0.02
C=C=NCCCl.S=C=C=C=CS>>C=C([N-]CCCl)C(S)C#CC#[S+]  1.39 ± 0.10  0.49 ± 0.09
NC(=O)CCCO.Nc1ccccc1>>N=C(CCCO)OC1C=C(N)C=CC1  2.63 ± 0.04  1.36 ± 0.04
CCO.COCNC(C)=O>>COCN[C@@](C)(O)[C@H](C)O  3.43 ± 0.03  -0.12 ± 0.03